Computed reactant, transition state and product (gas phase, electronic energies; machine-learned potential, ±0.03 eV)

COC1(C)CNCC=N1 → C=O.CC1=NCCNC1 (loss of formaldehyde)

Start (Å)
C 0.14 0.97 2.07
O -0.49 -0.25 1.72
C -0.50 -0.57 0.34
C -1.23 -1.89 0.27
C 0.92 -0.70 -0.24
N 1.47 0.51 -0.84
C 0.54 1.00 -1.84
C -0.87 1.06 -1.33
N -1.35 0.42 -0.34
H 1.23 0.89 2.00
H -0.21 1.79 1.45
H -0.12 1.17 3.10
H -1.37 -2.18 -0.77
H -0.64 -2.66 0.77
H -2.19 -1.80 0.75
H 0.90 -1.46 -1.02
H 1.58 -1.06 0.55
H 1.59 1.22 -0.13
H 0.59 0.36 -2.72
H 0.85 2.00 -2.16
H -1.56 1.74 -1.85

Saddle point (Å), 1.86 eV above the start
C 0.01 1.32 1.61
O -0.08 0.03 1.68
C -0.57 -0.85 0.02
C -1.22 -2.07 0.59
C 0.84 -1.05 -0.51
N 1.55 0.18 -0.82
C 0.67 1.15 -1.45
C -0.72 1.21 -0.84
N -1.36 0.10 -0.46
H 1.01 1.77 1.57
H -0.41 1.68 0.41
H -0.72 1.90 2.18
H -1.29 -2.84 -0.19
H -0.62 -2.47 1.41
H -2.22 -1.83 0.93
H 0.74 -1.65 -1.42
H 1.42 -1.63 0.20
H 1.90 0.56 0.04
H 0.55 0.89 -2.51
H 1.15 2.13 -1.42
H -1.36 2.00 -1.22

Product (Å), 0.19 eV from the start
C -0.01 0.79 2.50
O 1.12 0.44 2.27
C -0.67 -0.66 -0.19
C -1.52 -1.73 0.40
C 0.72 -1.08 -0.61
N 1.61 0.01 -0.96
C 0.87 1.02 -1.70
C -0.30 1.56 -0.90
N -1.14 0.53 -0.28
H -0.35 1.82 2.31
H 0.06 2.21 -0.10
H -0.76 0.09 2.90
H -1.65 -2.55 -0.31
H -1.04 -2.15 1.29
H -2.50 -1.33 0.67
H 0.63 -1.76 -1.47
H 1.16 -1.66 0.20
H 1.95 0.43 -0.10
H 0.51 0.56 -2.62
H 1.54 1.84 -1.98
H -0.96 2.17 -1.52

Changing bonds at start, saddle and product (Å; atoms numbered as listed): C1–H11 1.09, 1.33, 2.96; O2–C3 1.42, 1.94, 3.24; C8–H11 2.95, 1.37, 1.09


CCOCNCOC → C=NCOCC.CO (loss of methanol)

Start (Å)
C -2.36 -0.76 -2.49
C -0.94 -0.97 -2.05
O -0.61 0.03 -1.12
C 0.72 -0.10 -0.64
N 1.02 0.88 0.35
C 0.19 0.81 1.53
O 0.81 1.39 2.64
C 1.94 0.66 3.07
H -3.03 -0.78 -1.63
H -2.67 -1.55 -3.19
H -2.47 0.20 -2.99
H -0.25 -0.92 -2.91
H -0.81 -1.96 -1.59
H 0.85 -1.10 -0.20
H 1.42 0.01 -1.47
H 1.01 1.81 -0.04
H -0.03 -0.25 1.72
H -0.76 1.35 1.42
H 1.66 -0.37 3.33
H 2.32 1.15 3.96
H 2.72 0.63 2.30

Saddle point (Å), 2.70 eV above the start
C -1.99 -1.14 -2.83
C -0.67 -0.95 -2.12
O -0.81 0.11 -1.19
C 0.39 0.35 -0.49
N 0.20 1.46 0.39
C -0.31 1.12 1.61
O 1.19 1.43 2.44
C 1.93 0.28 2.81
H -2.78 -1.37 -2.11
H -1.92 -1.95 -3.54
H -2.27 -0.23 -3.36
H 0.12 -0.72 -2.83
H -0.38 -1.87 -1.59
H 0.67 -0.58 0.03
H 1.19 0.59 -1.20
H 1.25 1.68 1.28
H -0.57 0.09 1.83
H -0.89 1.86 2.14
H 1.47 -0.18 3.68
H 2.95 0.58 3.06
H 1.97 -0.44 1.99

Product (Å), 0.58 eV from the start
C -1.07 -0.57 -3.27
C -0.56 -1.19 -1.99
O -0.86 -0.31 -0.92
C -0.47 -0.86 0.31
N -0.49 0.19 1.29
C -1.12 -0.04 2.37
O 1.25 2.47 1.75
C 2.48 1.77 1.77
H -2.15 -0.43 -3.22
H -0.84 -1.22 -4.11
H -0.60 0.40 -3.44
H 0.53 -1.34 -2.04
H -1.03 -2.16 -1.82
H -1.14 -1.69 0.59
H 0.55 -1.24 0.25
H 0.59 1.85 1.42
H -1.66 -0.97 2.55
H -1.12 0.72 3.15
H 3.22 2.42 2.21
H 2.81 1.50 0.77
H 2.42 0.86 2.37

Bond lengths, start to saddle to product (Å; atoms in order): N5–H16 1.01, 1.39, 1.98; C6–O7 1.40, 1.74, 3.50; O7–H16 2.73, 1.19, 0.97


C=NC1=CNC(C)(C)OC1=O → CC1(C)NC2CN=C2C(=O)O1 (ring closure (ring of 4))

Start (Å)
C -0.46 -1.33 3.33
N 0.48 -0.62 2.86
C 0.47 -0.36 1.48
C 0.26 -1.32 0.56
N 0.18 -1.03 -0.78
C 0.11 0.38 -1.12
C 0.57 0.59 -2.54
C -1.31 0.89 -0.91
O 1.00 1.16 -0.30
C 0.95 0.97 1.05
O 1.37 1.81 1.78
H -1.32 -1.66 2.73
H -0.44 -1.60 4.38
H 0.17 -2.37 0.84
H 0.72 -1.60 -1.40
H -0.06 0.02 -3.23
H 0.51 1.64 -2.79
H 1.61 0.26 -2.64
H -1.66 0.68 0.10
H -1.98 0.40 -1.62
H -1.34 1.96 -1.08

Saddle point (Å), 1.62 eV above the start
C -0.73 -1.35 2.46
N 0.17 -0.34 2.80
C 0.67 -0.14 1.60
C 0.43 -1.29 0.79
N 0.22 -1.09 -0.56
C 0.10 0.30 -0.95
C 0.32 0.44 -2.43
C -1.26 0.86 -0.53
O 1.14 1.12 -0.34
C 1.29 1.07 1.02
O 1.93 1.91 1.60
H -1.58 -1.05 1.86
H -0.92 -2.15 3.17
H 0.92 -2.21 1.07
H 0.79 -1.64 -1.18
H -0.42 -0.14 -2.98
H 0.25 1.48 -2.72
H 1.32 0.08 -2.69
H -1.44 0.74 0.53
H -2.04 0.33 -1.07
H -1.30 1.92 -0.78

Product (Å), 0.81 eV from the start
C -0.67 -1.46 2.05
N -0.12 -0.19 2.65
C 0.69 -0.08 1.65
C 0.39 -1.34 0.91
N 0.06 -1.11 -0.48
C 0.04 0.29 -0.85
C 0.24 0.41 -2.35
C -1.25 0.98 -0.42
O 1.18 1.06 -0.30
C 1.42 1.06 1.04
O 2.15 1.84 1.56
H -1.68 -1.30 1.70
H -0.62 -2.33 2.71
H 1.17 -2.10 0.99
H 0.70 -1.60 -1.08
H -0.55 -0.14 -2.86
H 0.21 1.45 -2.65
H 1.20 -0.01 -2.63
H -1.41 0.91 0.66
H -2.09 0.50 -0.92
H -1.21 2.03 -0.69

Bond lengths, start to saddle to product (Å; atoms in order): C1–C4 2.87, 2.03, 1.56